[1,5] hydrogen shift: 15 computed examples (gas phase, no zero-point energy; closed-shell steps only)

barrier, reaction energy in kcal/mol
- C=C1CCCN=C1C#N → CC1=C(C#N)N=CCC1: 63.0 ± 0.6, -4.1 ± 0.6
- N#[N+]c1cccc(N)c1 → N#[N+]C1=CC(=N)C=CC1: 117.0 ± 0.7, 34.5 ± 0.7
- C/C(N)=C/C(C)=C(/F)C(C)C → CC(=N)/C=C(\C)C(F)C(C)C: 62.8 ± 0.8, 1.4 ± 0.8
- C/C(N)=C/C(C)=C(/F)C(C)C → CC(=N)/C=C(/C)C(F)C(C)C: 32.6 ± 0.8, 0.7 ± 0.8
- C/C(O)=N/C(F)=C/S → CC(=O)/N=C(/F)CS: 23.3 ± 0.6, -9.2 ± 0.6
- CC1=NC=CCC1=O → CC1N=CC=CC1=O: 42.7 ± 0.6, 0.5 ± 0.6
- C/C=C(/F)C(=S)C#N → C=C/C(F)=C(\S)C#N: 26.1 ± 0.6, -3.0 ± 0.6
- C=C/C(=C/C)B(C)NC → C=C/C(CC)=[B-](\C)[NH+]=C: 66.9 ± 2.1, 34.6 ± 0.7
- C/C(C=S)=C\C(O)P → CC(=C/S)/C=C(\O)P: 49.6 ± 0.6, -2.9 ± 0.6
- CC#C/C(O)=C(/N)O → CC=C=C(O)C(N)=O: 32.8 ± 0.6, -22.9 ± 0.6
- Cc1cn[nH]c1Cl → Cc1c[nH]nc1Cl: 48.3 ± 0.5, -1.6 ± 0.5
- C=C(C)/C(O)=C1/CCC(=O)C1 → CC(C)=C(O)C1=CC(=O)CC1: 61.8 ± 0.5, -7.7 ± 0.4
- C=C(C#CC)C(C)=C(O)O → CC#C/C(C)=C(/C)C(=O)O: 50.5 ± 0.5, -22.6 ± 0.4
- C/C(Cl)=C1\CC1=O → C=C(Cl)C1=C(O)C1: 59.0 ± 0.5, 11.3 ± 0.5
- C=N/C(=C\O)CC → CC/C(C=O)=N/C: 35.4 ± 0.5, -0.1 ± 0.5